Calculated relative energies of isomers, kcal/mol (gas phase, electronic energies; best shapes found; from a machine-learned potential, ±0.5 kcal/mol)

CCCN(CCBr)C(C)O < CCN(CCBr)C(C)OC < CC[NH+](C[CH-]Br)C(C)OC
0.0, 8.8, 63.8

CC(=S)NC(O)F < C/C(S)=N/C(O)F < C=C(S)NC(O)F < C=C([S-])[NH2+]C(O)F
0.0, 8.6, 16.2, 37.2